Easiest reactions found, calculated (gas phase, no zero-point energy; products apart; closed-shell steps only; from a machine-learned potential)

# C#CC1=C(CC)SP(CN)C1

| product | barrier (eV) | reaction energy (eV) | kind |
|---|---|---|---|
| CCC1SP2CNC=C=C1C2 | 2.77 ± 0.03 | 0.52 ± 0.03 |  |
| C#C[C@@]12CP(CN)S[C@@H]1[C@H]2C | 3.23 ± 0.09 | 0.61 ± 0.03 |  |
| C=C1CCC2=C1CP(CN)S2 | 3.62 ± 0.03 | -1.28 ± 0.03 |  |

* * *

# N#CCC1CCN1

| product | barrier (eV) | reaction energy (eV) | kind |
|---|---|---|---|
| N#C/C=C/CCN | 2.39 ± 0.02 | -0.36 ± 0.02 |  |
| C=CCC#N.C=N | 2.61 ± 0.09 | 0.72 ± 0.02 | retro-[2+2] cycloaddition |
| N=C=CC1CCN1 | 4.03 ± 0.02 | 1.17 ± 0.02 |  |